Calculated barriers (gas phase, no zero-point energy; relative to separate molecules; machine-learned potential)

reaction, barrier (kJ/mol)
C#CC=C=C.C=P>>C=C1C=C=CCP1,39 ± 2
C#CC=C=C.C=P>>C=C1C=C=CPC1,44 ± 2
C#CC=C=C.C=P>>C#CC#CCPC,59 ± 2
C#CC=C=C.C=P>>C=C=C=C=CPC,67 ± 2
C=C=COC(C)=O.P>>C=CC(P)OC(C)=O,136 ± 9
C=C=COC(C)=O.P>>CC(=O)O/C=C(/C)P,256 ± 2
C=C=CBr.P>>PC/C=C\Br,141 ± 8
C=C=CBr.P>>C/C(P)=C\Br,192 ± 1
C=C=CBr.P>>C/C(P)=C/Br,257 ± 2
C=C=Cc1ccc(OC)cc1.P>>C=C(P)Cc1ccc(OC)cc1,171 ± 4
C=C=C[Si](C)(C)C.P>>C[Si](C)(C)/C=C\CP,158 ± 9
C=C=C[Si](C)(C)C.P>>C=C(P)C[Si](C)(C)C,189 ± 2
C=C=C[Si](C)(C)C.P>>C/C(P)=C\[Si](C)(C)C,201 ± 2
C=C=C[Si](C)(C)C.P>>C.C=C=C[Si](C)(C)P,307 ± 2
C=C=CC.P>>C=C(P)CC,209 ± 1